Isomers, calculated energies in kJ/mol (gas phase, no zero-point energy; best shapes found; from a machine-learned potential)

isomer,energy
CC(C)=C=CC(=S)S,0
CC(C)=C=CC1SS1,22 ± 2
CC(C)=C=CC=S=S,27 ± 2
CC(C)=C=CSC=S,38 ± 2

isomer,energy
C/N=C/C(=C\O)/C=C/N,0
CN(O)C1C=C1/C=C/N,306 ± 3
CN([O-])C1C/C1=C\C=[NH2+],376 ± 9

isomer,energy
NC(N)=C(N)C(=O)F,0
N[C@@H]1C(=O)N[C@]1(N)F,73 ± 2
NC(=C=O)C(N)(N)F,141 ± 2

isomer,energy
CCC1=C(C)C=C(N)CC1=O,0
CCC1(C=O)CC(=N)C=C1C,45 ± 3
C=C(N)/C=C(/C)C(=C=O)CC,148 ± 3